Computed reactions, easiest found (gas phase, electronic energies; reactants and products apart; closed-shell steps only; from a machine-learned potential)

Reactant: C=CC1(OC)CO1
Product: C/C=C(\C=O)OC
Barrier: 205 ± 2 kJ/mol
Reaction energy: -82 ± 1 kJ/mol

Reactant: C=CC1(OC)CO1
Product: COC1=CCCO1
Barrier: 219 ± 1 kJ/mol
Reaction energy: -97 ± 1 kJ/mol

Reactant: C=CC1(OC)CO1
Product: C/C=C1/CO1.C=O
Barrier: 245 ± 1 kJ/mol
Reaction energy: 92 ± 1 kJ/mol

Reactant: C=CC1(OC)CO1
Product: C=CC(=O)COC
Barrier: 273 ± 1 kJ/mol
Reaction energy: -78 ± 1 kJ/mol

Reactant: CS(=O)CC(=O)Cl.[CH2-][S+](C)C
Product: [CH2-][S+](C)CC(O)(Cl)CS(C)=O
Barrier: 342 ± 3 kJ/mol
Reaction energy: -75 ± 3 kJ/mol

Reactant: NNC1=C(F)C1
Product: N=[NH+][C-]1CC1F
Barrier: 280 ± 2 kJ/mol
Reaction energy: -17 ± 2 kJ/mol

Reactant: NNC1=C(F)C1
Product: F.NNC1=C=C1
Barrier: 316 ± 2 kJ/mol
Reaction energy: 62 ± 2 kJ/mol

Reactant: NNC1=C(F)C1
Product: FC1CC12NN2
Barrier: 316 ± 2 kJ/mol
Reaction energy: -55 ± 2 kJ/mol

Reactant: NNC1=C(F)C1
Product: N/N=C1C=C\1F.[H][H]
Barrier: 338 ± 2 kJ/mol
Reaction energy: 119 ± 2 kJ/mol